Calculated reactions (gas phase, no zero-point energy; ±3 kJ/mol)

reactant: CPC(O)(F)C(=O)CO
product: CPC(=O)C(=O)CO.F
barrier: 174 kJ/mol

reactant: CPC(O)(F)C(=O)CO
product: C/P=C(\O)C(=O)CO.F
barrier: 188 kJ/mol

reactant: CPC(O)(F)C(=O)CO
product: C[PH](F)=C(O)C(=O)CO
barrier: 221 kJ/mol

reactant: CPC(O)(F)C(=O)CO
product: CPC(O)(F)/C(O)=C\O
barrier: 306 kJ/mol

reactant: CPC(O)(F)C(=O)CO
product: CPC(=O)F.O=CCO
barrier: 354 kJ/mol